Isomers by computed energy, eV (gas phase, no zero-point energy; best shapes found; from a machine-learned potential)

isomer,energy
N=C1CONCC1(F)Cl,0.00
C=C(N)C(F)(Cl)/C=N/O,0.14 ± 0.03
C=C(N)C(F)(CCl)N=O,0.63 ± 0.03
C=C(N)C(F)(Cl)CN=O,0.67 ± 0.03

isomer,energy
CSC(C)(C)C(C)=C=C=NO,0.00
C=C(C#CNO)C(C)(C)SC,0.38 ± 0.03
C=C(C=C=[NH+][O-])C(C)(C)SC,0.57 ± 0.03
CSC(C)(C)C(C)=C=C=[NH+][O-],0.70 ± 0.03

isomer,energy
C[C@@H]1CC[C@@](C)(Cl)O1,0.00
C=CCOC(C)(C)Cl,1.04 ± 0.02
CC(C)(Cl)OC1CC1,1.30 ± 0.02
CC(CCl)OC1CC1,1.57 ± 0.02

isomer,energy
C/C(=C/Cl)C(=S)C=O,0.00
COC(=S)C=C=CCl,0.78 ± 0.02
C#CC(=S)C(Cl)OC,1.43 ± 0.02
CO/C=C(/S)C#CCl,1.71 ± 0.02
COC(S)=C=C=CCl,1.76 ± 0.02
COC1SC1=C=CCl,1.76 ± 0.02
C/[O+]=C/C([S-])=C=CCl,2.78 ± 0.09

isomer,energy
C=C1COC[C@@H](N)[C@@H]1C,0.00
C=C(C)[C@@H](C)[C@H](N)C=O,0.06 ± 0.03
C/C=C(/C)COCC=N,0.69 ± 0.03
C=C(CC)COCC=N,0.77 ± 0.03
C=C1CO[CH-][C@@H]([NH3+])[C@@H]1C,3.13 ± 0.03

isomer,energy
CCC(=O)C(C)(F)OC,0.00
C=C(OC)C(O)(F)CC,0.40 ± 0.03
C=C(O)C(F)(CC)OC,0.41 ± 0.03

isomer,energy
CC(=O)OC=C=C=C=N,0.00
CC(=O)OC#CC=C=N,0.11 ± 0.03
CC(=O)OC#CC#CN,0.46 ± 0.03

isomer,energy
CC(O)C1=NCCC=C1,0.00
CC(O)C1=CCCC=N1,0.12 ± 0.03
CC(O)C1=CC=CCN1,0.22 ± 0.03
C/C(O)=C1/C=CCCN1,0.27 ± 0.03
C[C@@H](O)[C@]12C[C@H]1CC=N2,0.51 ± 0.03
C[C@@H]1O[C@H]2CCCN=C12,0.85 ± 0.03

isomer,energy
CNC(F)CNC=O,0.00
CN1[C@@H](F)CO[C@@H]1N,0.67 ± 0.02
CNC(F)COC=N,0.77 ± 0.02
CN(C=N)C(F)CO,0.83 ± 0.02

isomer,energy
CCC1(N)C=PCC1,0.00
C=CC1(N)CCPC1,0.14 ± 0.02
C[C@@H]1[C@H]2PCC[C@@]12N,0.35 ± 0.02
CCP[C@H]1C(=N)[C@@H]1C,1.42 ± 0.02